Hydrogen transfer between molecules: 4 computed examples (gas phase, no zero-point energy; relative to separate molecules; products in contact)

barrier, reaction energy in kcal/mol
- CC1=C(F)NC1.O/N=C(/O)C=S → CC1C[NH+]=C1F.O=N/C(O)=C/[S-]: 17.0 ± 1.0, 12.8 ± 1.0
- CC(=O)/C=C/[SiH3].[CH2-][S+](C)C → C/C([O-])=C/C=[SiH2].C[S+](C)C: 26.1 ± 0.7, 4.8 ± 0.7
- C=NC(C)=C=S.CCOC1SS1 → C=N/C(C)=C/[S-].CCOC1=[S+]S1: 41.2 ± 2.2, 29.6 ± 2.2
- O=C(O)C[SiH2]Cl.[CH2-][S+](C)C → C[S+](C)C.[O-]/C(O)=C\[SiH2]Cl: 10.0 ± 0.7, -11.3 ± 0.7